Hydrogen shift, calculated (gas phase, no zero-point energy; closed-shell steps only; from a machine-learned potential, ±4 kJ/mol)

(barrier; kJ/mol)
COC(=S)Cc1ccc(F)cc1>>COC(=S)/C=C1/C=CC(F)=CC1  408
Fc1ccc(CC(=S)OCCCl)cc1>>FC1=CC/C(=C\C(=S)OCCCl)C=C1  408
FCOC(=S)Cc1ccc(Cl)cc1>>FCOC(=S)/C=C1/C=CC(Cl)=CC1  374
COC(=S)Cc1ccc(C(F)(F)F)cc1>>COC(=S)/C=C1/C=CC(C(F)(F)F)=CC1  382
CCC(=S)OCc1ccc(N)cc1>>CCC(=S)OCC1=CCC(=N)C=C1  340
COC(=S)Cc1ccccc1>>COC(=S)/C=C1/C=CC=CC1  405
S=C(Cc1ccc(Cl)cc1)OCCl>>S=C(/C=C1/C=CC(Cl)=CC1)OCCl  376
CC1=C[C@@]2(C)C[C@H]2NN1>>CC1=[NH+][N-][C@@H]2C[C@]2(C)C1  194
N#Cc1ccc(N)cc1>>N#CC1=CCC(=N)C=C1  341
CN1C[C@@H](Br)O[C@@H](F)C1=S>>C[NH+]1CC(Br)OC(F)=C1[S-]  358
C=CCC(=S)OCc1ccc(N)cc1>>C=CCC(=S)OCC1=CCC(=N)C=C1  371
CS(=O)(=O)CC(=S)OCc1ccc(N)cc1>>CS(=O)(=O)CC(=S)OCC1=CCC(=N)C=C1  357